Calculated relative energies of isomers, kcal/mol (gas phase, electronic energies; best shapes found; ±0.6 kcal/mol)

isomer,energy
CC(=S)C(C)(C)CF,0.0
C=C(C)C(C)(S)CF,4.3
C[C@]1(CF)C[C@@]1(C)S,10.3

---

isomer,energy
O=CC(F)NC(=S)SF,0.0
N=CC(F)SC(=O)SF,9.2
FSC(=S)O[C@H]1N[C@H]1F,32.3
FS[C@]1(S)O[C@@H]2[C@H](F)N21,62.6

---

isomer,energy
CC1C(=O)NCN1C,0.0
CC1C(O)=NCN1C,10.6
C=C/C(O)=N\CNC,27.9
C=NC(O)/C(C)=N/C,28.0

---

isomer,energy
N=C(N)/C=C/F,0.0
NC1=NC(F)C1,2.5
NC1=CC(F)N1,16.7
[NH-]C1=CC(F)[NH2+]1,42.1